Calculated reaction energies (gas phase, no zero-point energy; products apart; ±0.7 kcal/mol)

C#C/C=C1\OCN[CH2:1][N:2]1[OH:3] → C#C/C=C1\OCN[CH:1]=[N:2]1.[OH2:3] (loss of water): broken C1–H4, N2–O3; formed O3–H4; ΔE -34 kcal/mol

C#C/[CH:1]=C1/N(O)C[NH:4][CH2:3][O:2]1 → C#C[CH2:1]C(N(O)C[N:4]=[CH2:3])=[O:2] (rearrangement): broken O2–C3, N4–H5; formed C1–H5; ΔE -6 kcal/mol

C#C/C=C1/N(O)C[NH:3][CH2:2][O:1]1 → C#C/C=C(/N(O)C[N:3]=[CH2:2])[OH:1] (rearrangement): broken O1–C2, N3–H4; formed O1–H4; ΔE 8 kcal/mol